Loss of hydrogen fluoride, calculated (electronic energies, gas phase; products apart, ions in contact; closed-shell steps only; machine-learned potential, ±3 kJ/mol)

(reaction energy; kJ/mol)
CC/C=C(/F)C(C)(N)F → CC/C=C(/F)C(C)=N.F: 49
CC(C)C#CC(F)CC#N → CC(C)C#C/C=C/C#N.F: 30
COC(F)(C=O)C(Cl)Cl → COC(=C=O)C(Cl)Cl.F: 93
FC1(Cl)COCSC1 → ClC1=COCSC1.F: 53
C/C(O)=[O+]/CC(F)(F)F → C/C(O)=[O+]/C=C(F)F.F: 104
C=C(F)C(=C)NO → C#CC(=C)NO.F: 115
CNCC(=O)C1(F)CC1 → CNCC(=O)C1=CC1.F: 163
CCC(CC)=C(F)F → CCC1=C(F)CC1.F: 80